Isomers by computed energy, eV (gas phase, no zero-point energy; best shapes found; ±0.02 eV)

isomer,energy
CC1(N)CCC(=N)C1,0.00
CC1(N)CC=C(N)C1,0.12
C/C=C(/N)CC(C)=N,0.53
C=CC(N)CC(C)=N,0.90